Isomers, calculated energies in kcal/mol (gas phase, no zero-point energy; best shapes found; from a machine-learned potential, ±0.6 kcal/mol)

| isomer | energy |
|---|---|
| C/C=C(F)/C(C)=N\N | 0.0 |
| CC/C(F)=C(/C)N=N | 2.2 |
| C=C(NN)/C(F)=C/C | 8.7 |
| C/C=C(\F)[C-](C)[NH+]=N | 18.2 |

---

| isomer | energy |
|---|---|
| CCOCC(C)(C)C(C)C#N | 0.0 |
| C=COCC(C)(C)C(C)C=N | 20.9 |
| CCOC[C@@]1(C)CN[C][C@@H]1C | 39.6 |